Calculated start, saddle point and product (gas phase, electronic energies; from a machine-learned potential, ±0.03 eV)

CCC1=C=CCSC1C → C=CC#CCC.CC=S (retro-[4+2] cycloaddition)

21
reactant, positions in Å
C -1.1 -2.5 -0.4
C 0.3 -1.8 -0.6
C 0.1 -0.3 -0.4
C 0.3 0.6 -1.3
C 0.9 1.8 -1.3
C 2.0 1.9 -0.2
S 1.3 1.4 1.4
C -0.1 0.3 1.0
C -1.4 1.0 1.2
H -0.9 -3.6 -0.5
H -1.8 -2.2 -1.1
H -1.4 -2.3 0.6
H 0.6 -2.0 -1.6
H 1.0 -2.2 0.1
H 0.5 2.7 -1.8
H 2.8 1.3 -0.5
H 2.3 3.0 -0.1
H -0.0 -0.6 1.7
H -2.3 0.3 1.0
H -1.5 1.4 2.2
H -1.5 1.8 0.4

21
transition state, 1.56 eV above the reactant
C -1.2 -2.4 -0.3
C 0.2 -1.9 -0.7
C 0.3 -0.4 -0.7
C 0.5 0.6 -1.3
C 0.9 1.9 -1.3
C 2.0 2.2 -0.6
S 1.4 1.3 1.7
C 0.1 0.3 1.3
C -1.3 0.9 1.2
H -1.2 -3.5 -0.4
H -1.9 -2.1 -1.0
H -1.5 -2.1 0.7
H 0.5 -2.3 -1.6
H 0.9 -2.3 0.1
H 0.2 2.7 -1.6
H 2.8 1.4 -0.5
H 2.3 3.2 -0.4
H 0.2 -0.7 1.6
H -2.0 0.2 0.8
H -1.6 1.2 2.2
H -1.3 1.8 0.6

21
product, 0.71 eV relative to the reactant
C -1.3 -2.5 -0.3
C 0.1 -2.3 -0.9
C 0.3 -0.9 -1.1
C 0.5 0.3 -1.4
C 0.7 1.7 -1.6
C 1.8 2.4 -1.1
S 1.7 1.3 2.5
C 0.3 0.6 2.0
C -1.0 1.3 1.7
H -1.5 -3.6 -0.1
H -2.1 -2.2 -1.1
H -1.5 -2.0 0.6
H 0.2 -2.9 -1.8
H 0.8 -2.6 -0.1
H -0.0 2.2 -2.1
H 2.6 1.9 -0.6
H 1.9 3.4 -1.3
H 0.3 -0.5 1.8
H -1.3 1.2 0.7
H -1.8 0.9 2.4
H -0.8 2.4 1.9

Bond lengths, start to saddle to product (Å; atoms in order): C3–C8 1.52, 2.09, 3.45; C6–S7 1.85, 2.54, 3.77